Calculated reaction energies (gas phase, electronic energies; relative to the pair in contact; products in contact; ±0.03 eV)

**C=C[O-].CSCN=C=O**
→ C=CO/C([O-])=N\CSC: energy change -0.37 eV
→ C=COC.O=C=NC[S-]: energy change +0.14 eV
**C=C[O-].O=C=NCC(F)F**
→ C=CO/C([O-])=N\CC(F)F: energy change -0.60 eV
→ C=COCC(F)F.N#C[O-]: energy change -0.45 eV
→ C=COC(F)C/N=C(/[O-])F: energy change -0.53 eV
**C=C[O-].C[Si](C)(C)CN=C=O**
→ C[Si](C)(C)C/N=C(/[O-])CC=O: energy change -0.29 eV
→ C=CO/C([O-])=N\C[Si](C)(C)C: energy change -0.22 eV